Easiest reactions found, calculated (gas phase, no zero-point energy; products apart; ±0.5 kcal/mol)

Start: CC(=O)C(O)[SiH3]

| product | barrier (kcal/mol) | reaction energy (kcal/mol) | kind |
|---|---|---|---|
| C/C(=C\O)O[SiH3] | 30 | -9 | [1,3] shift of a group |
| C/C(O)=C(\O)[SiH3] | 64 | 12 | [1,3] hydrogen shift |
| CC(=O)C[SiH2]O | 64 | -47 |  |
| CC(=O)C1O[SiH2]1.[H][H] | 66 | 24 | loss of hydrogen |
| CC=O.OC=[SiH2] | 76 | 52 | loss of acetaldehyde |

---

Start: C=CCC(=O)C(O)c1ccc(Cl)cc1

| product | barrier (kcal/mol) | reaction energy (kcal/mol) | kind |
|---|---|---|---|
| C[C@@H]1CC(=O)[C@@H](c2ccc(Cl)cc2)O1 | 53 | -14 |  |